Calculated reactions, lowest barriers found (gas phase, no zero-point energy; products apart; closed-shell steps only)

# C/C(O)=C1/OC1Br

| product | reaction energy (kcal/mol) | barrier (kcal/mol) | kind |
|---|---|---|---|
| CC(=O)/C(O)=C\Br | -38.0 ± 0.5 | 19.4 ± 2.1 |  |
| C/C(O)=C(\Br)C=O | -44.7 ± 0.5 | 37.4 ± 0.5 |  |

# [BH2-]1[NH2+]N1CC1C=NCN1

| product | reaction energy (kcal/mol) | barrier (kcal/mol) | kind |
|---|---|---|---|
| [NH3+][BH2-]/N=C\C1C=NCN1 | -31.1 ± 0.6 | 55.6 ± 0.6 |  |

# C[C@H](ON)[C@@](C)(S)[C@@H](F)CN

| product | reaction energy (kcal/mol) | barrier (kcal/mol) | kind |
|---|---|---|---|
| C=C[C@@](C)(S)[C@@H](F)CN.NO | +19.6 ± 0.8 | 71.6 ± 0.8 |  |
| C=C([C@@H](F)CN)[C@H](C)ON.S | +19.6 ± 0.8 | 72.0 ± 0.8 | loss of hydrogen sulfide |

# C=C[C@](O)(Br)C[C@@H](O)C=S

| product | reaction energy (kcal/mol) | barrier (kcal/mol) | kind |
|---|---|---|---|
| Br.C=CC(=O)CC(O)C=S | +10.3 ± 0.7 | 31.0 ± 0.7 | loss of hydrogen bromide |
| Br.C=C/C(O)=C/C(O)C=S | +19.2 ± 0.7 | 41.0 ± 0.7 | loss of hydrogen bromide |
| Br.C=C=C(O)CC(O)C=S | +35.0 ± 0.7 | 50.0 ± 0.7 | loss of hydrogen bromide |
| C[C@H]1O[C@@H](C=S)C[C@@]1(O)Br | -6.0 ± 0.7 | 62.1 ± 0.8 |  |
| O[C@]1(Br)CCO[C@@H](C=S)C1 | -9.7 ± 0.7 | 70.9 ± 0.7 |  |
| C=C/C(Br)=C/C(O)C=S.O | +16.3 ± 0.7 | 79.9 ± 0.7 | loss of water |
| C=C=C(Br)CC(O)C=S.O | +31.8 ± 0.7 | 86.2 ± 0.7 | loss of water |

# O=C1CCC1c1ccc(F)cc1

| product | reaction energy (kcal/mol) | barrier (kcal/mol) | kind |
|---|---|---|---|
| C=CC(=O)/C=C1/C=CC(F)=CC1 | +23.6 ± 0.8 | 72.9 ± 2.2 |  |
| O=C[C@H]1C[C@H]1c1ccc(F)cc1 | +6.9 ± 0.8 | 79.3 ± 0.8 |  |
| O=C1C=C2C=CC(F)(C=C2)CC1 | +42.6 ± 0.8 | 89.2 ± 2.2 | [1,5] shift of a group |

# CC(O)OCC(=S)CCl

| product | reaction energy (kcal/mol) | barrier (kcal/mol) | kind |
|---|---|---|---|
| CC=O.OCC(=S)CCl | +14.1 ± 0.6 | 48.5 ± 0.6 | loss of acetaldehyde |
| CC(O)O/C=C(/S)CCl | +1.8 ± 0.6 | 57.8 ± 0.6 | [1,3] hydrogen shift |
| CC(O)OC/C(S)=C\Cl | +2.2 ± 0.6 | 58.2 ± 0.6 | [1,3] hydrogen shift |
| C=CO.OCC(=S)CCl | +23.4 ± 0.6 | 64.1 ± 0.6 |  |
| C=COCC(=S)CCl.O | +20.6 ± 0.6 | 69.6 ± 0.6 | loss of water |